Calculated reaction path (electronic energies, gas phase; ±3 kJ/mol)

CCC1(OC)CN(C)CO1 → CCC(CN(C)C=O)OC

Reactant (Å):
C -0.76 2.62 1.19
C -0.31 2.01 -0.13
C -0.49 0.51 -0.22
O -1.83 0.25 0.09
C -2.30 -1.05 -0.23
C 0.51 -0.29 0.63
N 1.56 -0.61 -0.33
C 2.40 -1.72 0.07
C 0.80 -0.89 -1.53
O -0.20 0.11 -1.56
H -1.83 2.46 1.33
H -0.24 2.18 2.03
H -0.56 3.69 1.20
H 0.75 2.21 -0.31
H -0.87 2.44 -0.96
H -1.83 -1.82 0.37
H -2.15 -1.26 -1.29
H -3.37 -1.04 -0.01
H 0.04 -1.19 1.03
H 0.90 0.30 1.46
H 2.95 -1.45 0.97
H 3.12 -1.93 -0.72
H 1.82 -2.63 0.28
H 1.41 -0.80 -2.42
H 0.33 -1.89 -1.49

Transition state (Å), 292 kJ/mol above it:
C -0.17 2.76 1.24
C 0.03 1.99 -0.07
C -0.52 0.62 0.07
O -1.77 0.52 -0.07
C -2.48 -0.76 0.09
C 0.35 -0.49 0.57
N 1.34 -0.74 -0.46
C 2.08 -1.96 -0.12
C 0.53 -0.94 -1.73
O -0.46 -1.80 -1.65
H -1.23 2.86 1.47
H 0.33 2.27 2.07
H 0.25 3.76 1.14
H 1.09 1.90 -0.31
H -0.48 2.49 -0.89
H -2.54 -0.96 1.15
H -1.92 -1.49 -0.50
H -3.47 -0.55 -0.32
H -0.25 -1.37 0.81
H 0.84 -0.12 1.48
H 2.63 -1.82 0.81
H 2.79 -2.15 -0.92
H 1.41 -2.82 -0.03
H 0.17 0.13 -1.89
H 1.29 -1.13 -2.51

Product (Å), at -50 kJ/mol:
C 0.38 2.11 1.28
C 0.16 1.66 -0.16
C -0.71 0.42 -0.30
O -1.96 0.69 0.32
C -3.03 -0.01 -0.28
C -0.10 -0.84 0.33
N 1.10 -1.28 -0.35
C 2.39 -1.02 0.24
C 0.97 -2.00 -1.49
O -0.09 -2.29 -2.01
H -0.58 2.26 1.78
H 0.94 1.38 1.86
H 0.94 3.04 1.31
H 1.12 1.47 -0.65
H -0.32 2.46 -0.72
H -2.89 -1.09 -0.23
H -3.14 0.27 -1.33
H -3.93 0.26 0.27
H -0.84 -1.64 0.27
H 0.13 -0.66 1.38
H 2.56 0.05 0.37
H 3.17 -1.41 -0.41
H 2.48 -1.51 1.21
H -0.86 0.21 -1.36
H 1.94 -2.32 -1.90

Bond lengths, start to saddle to product (Å; atoms in order): C3-O10 1.43, 2.97, 3.26; C9-H24 1.09, 1.14, 2.88; C3-H24 3.19, 2.13, 1.10